Calculated reaction energies (gas phase, electronic energies; reactants and products apart; machine-learned potential)

product, reaction energy (kJ/mol)

**C=C(S)C1CN1**
C=[NH+][CH-]C(=C)S	+73 ± 2  (ring opening)
CC(=S)C1CN1	-25 ± 2  ([1,3] hydrogen shift)
C=NCC(=C)S	-28 ± 2
**N=C1NC[C@H](O)O[C@H]1O**
N=C(C=O)NCC(O)O	-5 ± 3
N=C(NCC=O)C(O)O	+8 ± 3
N[C@@]12NC[C@@H](O[C@H]1O)O2	+4 ± 3
NC1=C(O)OC(O)CN1	+42 ± 3  ([1,3] hydrogen shift)
N=C(N/C=C/O)C(O)O	+46 ± 3
N/C(=C\O)NCC(=O)O	-11 ± 3
**CCC(F)(OC=O)C(N)=O**
CCC(F)(OC=O)C(=N)O	+62 ± 3  ([1,3] hydrogen shift)
C/C=C(\F)C(N)=O.O=CO	+69 ± 3  (loss of formic acid)
C/C=C(\OC=O)C(N)=O.F	+72 ± 3  (loss of hydrogen fluoride)
CC[C@]1(F)O[C@H](O)NC1=O	+13 ± 3
CC[C@]1(F)O[C@@H](O)OC1=N	+63 ± 3
NC(=O)[C@]1(F)CC[C@H](O)O1	-6 ± 3
CCC(F)OC=O.N=C=O	+64 ± 3  (loss of isocyanic acid)
**CN(C)C=N.OC1=CCN1**
CN(C)C=N.O=C1CCN1	-135 ± 3  (hydrogen shift, carried by another molecule)
**OC#COC1(F)CCC=N1**
O=C=C(O)C1CCC(F)=N1	-163 ± 3  ([3,3] sigmatropic shift)
FC1=CCC=N1.O=C=CO	-21 ± 3
F.OC#COC1=NC=CC1	+66 ± 3  (loss of hydrogen fluoride)
OC#COC1=NC(F)CC1	-3 ± 3  ([1,3] shift of a group)
**O=N[C@]1(F)OCC[C@@H]1[SiH3]**
O=CCC([SiH3])/C(F)=N\O	-47 ± 3
O=NC(=O)C([SiH3])CCF	+18 ± 9
C=C[C@H]([SiH3])[C@](O)(F)N=O	+25 ± 3
**C[SiH2]C(Br)C(=O)SNN**
C[SiH2]C(Br)C(O)=S.N=N	+75 ± 3
**Cc1noc(=O)c(=O)s1.O=C1CCC1=S**
CC1=NOC(=O)C(O)(SC2=CCC2=O)S1	-73 ± 4  (addition)
CC1=NOC(O)(SC2=CCC2=O)C(=O)S1	-59 ± 4  (addition)